Isomers, calculated energies in kcal/mol (gas phase, no zero-point energy; best shapes found; from a machine-learned potential)

| isomer | energy |
|---|---|
| C=C/C(=C\C)N(C)C | 0.0 |
| C=C/C(=C/C)N(C)C | 3.0 ± 0.6 |
| CC1=C(N(C)C)CC1 | 3.0 ± 0.6 |
| CC1CC=C1N(C)C | 3.0 ± 0.6 |

| isomer | energy |
|---|---|
| C/N=C(\C)C1(O)CS1 | 0.0 |
| CC1=C(O)CSN1C | 5.4 ± 0.6 |
| CN1SC[C@@H]2O[C@@]21C | 15.1 ± 0.6 |
| CSN(C)C(C)=C=O | 19.7 ± 0.6 |

| isomer | energy |
|---|---|
| CC[C@@H]1C[C@@](C)(N)CC=N1 | 0.0 |
| C/C=N\C(CC)CC(C)=N | 13.6 ± 0.7 |
| CCC(C)/N=C\CC(C)=N | 15.3 ± 0.7 |
| C=CNC(/C=C(/C)N)CC | 18.1 ± 0.7 |

| isomer | energy |
|---|---|
| CC1(C)C=C(O)OC1 | 0.0 |
| CC(C)(C=C=O)CO | 8.1 ± 0.3 |
| CC1(C)CC1=C(O)O | 24.4 ± 0.3 |
| CC1(C)CO/C1=C/O | 26.7 ± 0.3 |
| CC(C)=C=C(O)CO | 27.1 ± 0.3 |
| CC(C)(C#CO)CO | 37.5 ± 0.3 |

| isomer | energy |
|---|---|
| SC1=C(CCl)CCOC1 | 0.0 |
| CCC(CCl)C(=S)C=O | 1.0 ± 0.6 |
| S=C1COCCC1CCl | 2.4 ± 0.6 |
| C=C(S)C(CCl)CC=O | 4.0 ± 0.6 |
| C=CC(CCl)C(=S)CO | 12.0 ± 0.6 |

| isomer | energy |
|---|---|
| C=C1C=NNC1([SiH3])P | 0.0 |
| C/C(=C\N=N)C([SiH3])=P | 13.8 ± 0.6 |
| N/N=C\C=C=C([SiH3])P | 22.7 ± 0.6 |
| N=NC1C/C1=C(/[SiH3])P | 36.9 ± 0.6 |
| N/N=C1/C/C1=C(/[SiH3])P | 42.0 ± 0.6 |